Calculated reactions (electronic energies, gas phase; closed-shell steps only; from a machine-learned potential, ±3 kJ/mol)

C=COC(=O)O[SiH2]C
- C=CO[SiH2]C.O=C=O: barrier 120 kJ/mol  (loss of carbon dioxide)
- C#C.C[SiH2]OC(=O)O: barrier 247 kJ/mol  (loss of acetylene)
- O=C1OCCC[SiH2]O1: barrier 475 kJ/mol

CN(C)B1C=NCCC1
- CN(C)[B-]1=C[NH+]=CCC1: barrier 262 kJ/mol  ([1,2] hydrogen shift)
- [C-]#[N+]CCCBN(C)C: barrier 387 kJ/mol
- CN1CC2NCCCB21: barrier 431 kJ/mol

O[C@H]1NC[C@H](F)N=C1Br
- NCC(F)/N=C(/Br)C=O: barrier 172 kJ/mol
- C=N.O/C=C(Br)/N=C\F: barrier 229 kJ/mol  (retro-[4+2] cycloaddition)
- FC1CN=CC(Br)=N1.O: barrier 235 kJ/mol  (loss of water)
- F.OC1=C(Br)N=CCN1: barrier 257 kJ/mol  (loss of hydrogen fluoride)
- FC1=NC(Br)=CNC1.O: barrier 277 kJ/mol  (loss of water)